Loss of hydrogen bromide, calculated (gas phase, electronic energies; products apart; closed-shell steps only)

barrier, reaction energy in kcal/mol
OC1(Br)CSCO1 | Br.O=C1CSCO1 | 19 ± 1 | 1 ± 1
CC[C@](O)(Br)[C@H](O)[C@H](C)N | Br.CCC(=O)[C@H](O)[C@H](C)N | 37 ± 1 | 13 ± 1
CC(S)=C=C=CC(C)Br | Br.C=CC=C=C=C(C)S | 42 ± 2 | 19 ± 1
FC1(Br)CCN=C1Cl | Br.FC1=C(Cl)N=CC1 | 46 ± 1 | 23 ± 1
CCCC(C)(Br)Br | Br.CC/C=C(/C)Br | 52 ± 1 | 18 ± 1
C[C@H](Br)[C@H]1CNCO1 | Br.C=CC1CNCO1 | 56 ± 1 | 25 ± 1